Reactions found by calculation (electronic energies, gas phase; reactants and products apart; closed-shell steps only; from a machine-learned potential, ±0.4 kcal/mol)

reactant: C[NH2:3].S[CH2:1][F:2]
product: C[NH:3][CH2:1]S.[FH:2]
bonds: broken C1-F2, N3-H4; formed C1-N3, F2-H4
reaction energy: -8.9 kcal/mol
barrier: 52.3 kcal/mol

reactant: C[NH2:3].F[CH2:1][SH:2]
product: C[NH:3][CH2:1]F.[SH2:2]
bonds: broken C1-S2, N3-H4; formed C1-N3, S2-H4
reaction energy: -6.4 kcal/mol
barrier: 65.0 kcal/mol

reactant: C[NH2:3].NC[CH2:1][F:2]
product: C[NH:3][CH2:1]CN.[FH:2]
bonds: broken C1-F2, N3-H4; formed C1-N3, F2-H4
reaction energy: -6.0 kcal/mol
barrier: 60.5 kcal/mol

reactant: FCC[NH2:1].[CH3:2][NH2:3]
product: FCC[NH:1][CH3:2].[NH3:3]
bonds: broken N1-H4, C2-N3; formed N1-C2, H4-N3
reaction energy: -2.4 kcal/mol
barrier: 89.9 kcal/mol